Computed reactions and barriers (gas phase, electronic energies; products apart; closed-shell steps only)

reactant: N#CN1[O:1][O:2]1
product: N#C[N+](=[O:1])[O-:2]
bonds: broken O1-O2
reaction energy: -68.2 ± 0.3 kcal/mol
barrier: 22.2 ± 2.3 kcal/mol

reactant: C[C@@H:1]1[CH2:2][N:3](C)[Si@H:4]1C
product: C/[N:3]=[SiH:4]/C.C[CH:1]=[CH2:2]
bonds: broken C1-Si4, C2-N3
reaction energy: 44.2 ± 0.5 kcal/mol
barrier: 57.0 ± 0.6 kcal/mol

reactant: C[C@@H]1C[N:1]([CH3:2])[Si@H:3]1C
product: CC(C[N:1]=[CH2:2])[SiH2:3]C
bonds: broken N1-Si3, C2-H4; formed Si3-H4
reaction energy: 16.3 ± 0.5 kcal/mol
barrier: 67.8 ± 0.5 kcal/mol